Calculated reactions and barriers (gas phase, electronic energies; reactants and products apart; closed-shell steps only; ±0.7 kcal/mol)

OOCC([CH3:1])=[O:2].[CH2:3]=[PH:4]>>OOCC(=[CH2:1])[O:2][CH2:3][PH2:4]
broken C1–H5; formed O2–C3, H5–P4
ΔE -1 kcal/mol, activation energy 37 kcal/mol

C[C:1](COO)=[O:2].[CH2:3]=[PH:4]>>C[C:1]1(COO)[O:2][PH:4][CH2:3]1
formed C1–C3, O2–P4
ΔE -26 kcal/mol, activation energy 39 kcal/mol

CC1(C)OCO[C@H:1](C)[C@H:2]1[OH:3]>>CC1(C)OCO[C:1](C)=[CH:2]1.[OH2:3]
broken C1–H4, C2–O3; formed O3–H4
ΔE 7 kcal/mol, activation energy 79 kcal/mol

CC1(C)OC[O:2][C@H:1](C)[C@H:3]1O>>CC(C)(OC[OH:2])/[C:3](O)=[CH:1]/C
broken C1–O2, C3–H4; formed O2–H4
ΔE 10 kcal/mol, activation energy 83 kcal/mol

CC1(C)OCO[C@H:1](C)[C@H:2]1[OH:3]>>CC(C)(OCO[CH2:1]C)[CH:2]=[O:3]
broken C1–C2, O3–H4; formed C1–H4
ΔE 16 kcal/mol, activation energy 97 kcal/mol

C[C@@H]1C(=N)[C@@:3](Cl)(C=[O:4])[CH2:2][NH:1]1>>CC(C(=N)/[C:3](Cl)=C\[OH:4])[N:1]=[CH2:2]
broken N1–H5, C2–C3; formed O4–H5
ΔE 13 kcal/mol, activation energy 41 kcal/mol

N=C1[C@@](Cl)(C=O)C[NH:3][C@@H:2]1[CH3:1]>>N=C(C(Cl)(C=O)C[NH2:3])[CH:2]=[CH2:1]
broken C1–H4, C2–N3; formed N3–H4
ΔE 13 kcal/mol, activation energy 72 kcal/mol

C[C@H]1NC[C@:1](Cl)([CH:2]=O)C1=N>>C[C@H]1NC[C@@H:1](Cl)C1=N.[O+]#[C-:2]
broken C1–C2, C2–H3; formed C1–H3
ΔE 0 kcal/mol, activation energy 75 kcal/mol

C[C@H]1[NH:1]C[C@](Cl)(C=O)[C:2]1=[NH:3]>>C[C@H]1[N:1]2C[C@](Cl)(C=O)[C@:2]12[NH2:3]
broken N1–H4; formed N1–C2, N3–H4
ΔE 29 kcal/mol, activation energy 92 kcal/mol

C[C@H:1]1NC[C@](Cl)(C=O)[C:2]1=[NH:3]>>C[CH2:1]NCC(Cl)(C=O)[C:2]#[N:3]
broken C1–C2, N3–H4; formed C1–H4
ΔE 8 kcal/mol, activation energy 97 kcal/mol

C[N+](=[CH2:3])[O-:4].C[S:1](COO)=[O:2]>>CN1[CH2:3][O:2][S:1](C)(COO)[O:4]1
formed S1–O4, O2–C3
ΔE 15 kcal/mol, activation energy 19 kcal/mol

C=[N+:2]([CH3:3])[O-:4].CS(=O)CO[OH:1]>>C=[N:2][OH:4].CS(=O)CO[O:1][CH3:3]
broken O1–H5, N2–C3; formed O1–C3, H5–O4
ΔE 0 kcal/mol, activation energy 67 kcal/mol

Br[C:2](C1CS1)=[O:1].C=[C:3]=C1C(F)[CH2:4]1>>C=[C:3](C1=[CH:4][C@H]1F)[C@:2](Br)([C@H]1CS1)[OH:1]
broken C4–H5; formed O1–H5, C2–C3
ΔE -20 kcal/mol, activation energy 38 kcal/mol

BrC(=[O:1])[CH:2]1CS1.FC1CC1=[C:4]=[CH2:3]>>FC1C/C1=[C:4](\[O:1]/C(Br)=[C:2]1\CS1)[CH3:3]
broken C2–H5; formed O1–C4, H5–C3
ΔE -6 kcal/mol, activation energy 46 kcal/mol

Br[C:2](C1CS1)=[O:1].FC1C[C:4]1=C=[CH2:3]>>F[C@H]1C[C@@:4]1(C#[CH:3])[O:1][C@H:2](Br)[C@H]1CS1
broken C3–H5; formed O1–C4, C2–H5
ΔE -5 kcal/mol, activation energy 46 kcal/mol

CCC(N[PH:1]C[NH2:2])SC>>CCC(N[P-:1]C[NH3+:2])SC
broken P1–H3; formed N2–H3
ΔE 33 kcal/mol, activation energy 51 kcal/mol

CCC(SC)[NH:1][PH:2][CH2:3]N>>CCC(SC)[N:1]=[PH:2].N[CH3:3]
broken N1–H4, P2–C3; formed C3–H4
ΔE 29 kcal/mol, activation energy 90 kcal/mol